Loss of methane, calculated (electronic energies, gas phase; products apart, ions in contact; closed-shell steps only)

barrier, reaction energy in eV
CC#CC(C)(N)[O-]>>C.CC#CC(=N)[O-]  1.55 ± 0.02  -0.80 ± 0.02
CCNC/C(Cl)=C/O>>C.C=NC/C(Cl)=C/O  3.97 ± 0.09  +0.86 ± 0.02
C=C[C@H](N)[C@@H](C)S>>C.C=CC(N)C=S  3.95 ± 0.09  +0.89 ± 0.02
CC1CONC1(C)C>>C.CC1=NOCC1C  4.21 ± 0.02  +0.17 ± 0.02
C=C(CC)CNCC>>C.C=NCC(=C)CC  3.77 ± 0.09  +0.72 ± 0.02
CCOCP(C)NC>>C.CCOC/P=N/C  3.80 ± 0.02  +1.13 ± 0.02
C=CO/C(=C/C)SC>>C.C=COC(=S)C=C  2.98 ± 0.02  +0.25 ± 0.02